Calculated reactions, lowest barriers found (electronic energies, gas phase; reactants and products apart; closed-shell steps only; from a machine-learned potential)

From C[Si](C)(C)CC(=O)F.NN
  C[Si](C)(C)CC(=O)NN.F   barrier 96 ± 3 kJ/mol, energy change -48 ± 3 kJ/mol
  C[Si](C)(C)CC(O)(F)NN   barrier 136 ± 3 kJ/mol, energy change -24 ± 3 kJ/mol  (addition)
  C[Si](C)(C)CC(N)(F)ON   barrier 299 ± 3 kJ/mol, energy change 40 ± 3 kJ/mol

---

From NN.O=CCC(=O)F
  F.NNC(=O)CC=O   barrier 41 ± 2 kJ/mol, energy change -65 ± 2 kJ/mol
  NNC(O)CC(=O)F   barrier 89 ± 2 kJ/mol, energy change -85 ± 2 kJ/mol  (addition)

---

From NN.O=C(F)CO
  F.NNC(=O)CO   barrier 83 ± 2 kJ/mol, energy change -59 ± 2 kJ/mol
  NNC(O)(F)CO   barrier 125 ± 2 kJ/mol, energy change -61 ± 2 kJ/mol  (addition)
  CO.NNC(=O)F   barrier 311 ± 2 kJ/mol, energy change -39 ± 2 kJ/mol

---

From N#Cc1ccc(CC(=O)F)cc1.NN
  N=C(NN)c1ccc(CC(=O)F)cc1   barrier 206 ± 4 kJ/mol, energy change -71 ± 4 kJ/mol  (addition)
  N=C=C1C=CC(CC(=O)F)=CC1NN   barrier 276 ± 5 kJ/mol, energy change 139 ± 4 kJ/mol  (addition)